Calculated reactions (gas phase, electronic energies; closed-shell steps only; ±0.4 kcal/mol)

{
  "reactant": "COCC1C=COC=C1",
  "reactions_kcal_mol": [
    {
      "product": "C=C1C=COC=C1.CO",
      "barrier": 69.4,
      "type": "loss of methanol"
    },
    {
      "product": "C#C.COC/C=C/C=O",
      "barrier": 72.3,
      "type": "retro-[4+2] cycloaddition"
    },
    {
      "product": "COCC1=C[C@H]2O[C@H]2C1",
      "barrier": 76.8
    },
    {
      "product": "C=O.CC1C=CC=CO1",
      "barrier": 89.3,
      "type": "loss of formaldehyde"
    },
    {
      "product": "C=C/C(=C\\C=O)COC",
      "barrier": 104.2
    },
    {
      "product": "C#CC(CC=O)COC",
      "barrier": 108.7
    },
    {
      "product": "CC1=COC=CC1CO",
      "barrier": 113.6
    }
  ]
}